Calculated reactions (gas phase, no zero-point energy; machine-learned potential, ±2 kJ/mol)

reaction, barrier (kJ/mol)
OC(F)OC1CC1>>F.O=COC1CC1,149
OC(F)OC1CC1>>O=CF.OC1CC1,189
OC(F)OC1CC1>>CC[CH-]/[O+]=C(/O)F,335
OC(F)OC1CC1>>O=C(F)OC1CC1.[H][H],371